Isomers by computed energy, kJ/mol (gas phase, electronic energies; best shapes found; ±3 kJ/mol)

C[C@H]1CC2=CCC[C@@H]2S1  0
S[C@H]1CC[C@@H]2CC=C[C@@H]21  6
SC1CCC2=C1CCC2  9
C=CC[C@]12CCC[C@H]1S2  50
C=CCC1=CCCC1S  72
C=CC/C(C=S)=C/CC  129
C=CC/C=C/CCC=S  154
C=CC/C=C/C/C=C\S  156

O=C(F)P(Br)N=C=N/C=C/F  0
O=C(F)P(Br)N=C=C/N=C/F  54
O=C(F)P(Br)/N=C1/[C@H]2[C@H](F)N12  146
[O-]/C(F)=P(/Br)=N\C1=C2C(F)[NH+]12  275

CS(=O)(=O)C1CCC=C1C=O  0
O=S1(=O)C[C@H]2CC[C@@H]1/C2=C/O  17
CS(=O)(O)=C1CCC=C1C=O  183
C=S(=O)(O)C1CCC=C1C=O  200
C=S1(=O)OC2CCC1C2C=O  209
CS1(=O)=C2CCC=C2C(O)O1  221
CS1(=O)=C2CCC(O1)C2C=O  272

CC(=S)[C@H](C)[C@H](C)Br  0
C[C@@H]([C@H]1CS1)[C@H](C)Br  6
C=C(S)[C@H](C)[C@H](C)Br  17